Calculated reaction path (gas phase, no zero-point energy; from a machine-learned potential, ±3 kJ/mol)

CC1=NC(P(C)N)NCC1 → C=C(C)/N=C\P(C)N.C=N (retro-[4+2] cycloaddition)

24
reactant, positions in Å
C -1.79 -0.31 2.50
C -0.65 -0.03 1.57
N -0.72 -0.44 0.37
C 0.37 -0.14 -0.56
P -0.42 0.44 -2.15
C -1.29 -1.11 -2.57
N 0.86 0.33 -3.28
N 1.35 0.85 -0.15
C 1.73 0.65 1.25
C 0.52 0.72 2.16
H -2.15 0.62 2.95
H -1.46 -0.95 3.32
H -2.60 -0.79 1.97
H 0.88 -1.08 -0.75
H -0.60 -1.95 -2.62
H -2.04 -1.31 -1.81
H -1.77 -0.99 -3.54
H 1.41 1.17 -3.33
H 1.47 -0.47 -3.20
H 0.94 1.78 -0.25
H 2.19 -0.34 1.32
H 2.49 1.38 1.52
H 0.22 1.76 2.32
H 0.74 0.31 3.15

24
transition state, 257 kJ/mol above the reactant
C -1.40 -1.04 2.56
C -0.69 -0.29 1.47
N -0.25 -1.09 0.46
C 0.40 -0.61 -0.58
P -0.23 0.78 -1.68
C -1.58 -0.24 -2.38
N 0.87 0.71 -2.97
N 2.00 0.28 0.05
C 1.98 0.44 1.34
C -0.37 1.04 1.65
H -1.89 -0.37 3.26
H -0.70 -1.67 3.11
H -2.15 -1.70 2.12
H 0.90 -1.37 -1.18
H -1.20 -1.19 -2.77
H -2.30 -0.45 -1.59
H -2.06 0.31 -3.18
H 1.55 1.45 -3.01
H 1.27 -0.18 -3.24
H 2.15 1.16 -0.44
H 1.82 -0.43 1.96
H 2.30 1.36 1.82
H -0.06 1.68 0.85
H -0.68 1.52 2.57

24
product, 155 kJ/mol relative to the reactant
C -2.35 -1.95 1.94
C -1.15 -1.06 1.88
N -0.03 -1.66 1.26
C 0.49 -1.13 0.23
P 0.02 0.39 -0.72
C -1.68 -0.10 -1.20
N 0.84 0.15 -2.18
N 3.25 2.07 -1.94
C 3.19 2.61 -0.79
C -1.08 0.15 2.45
H -3.17 -1.44 2.44
H -2.10 -2.86 2.48
H -2.66 -2.24 0.94
H 1.40 -1.61 -0.15
H -1.70 -1.08 -1.68
H -2.32 -0.11 -0.32
H -2.06 0.64 -1.90
H 1.69 0.68 -2.28
H 0.90 -0.78 -2.57
H 4.00 2.48 -2.49
H 2.43 2.27 -0.10
H 3.86 3.40 -0.46
H -0.18 0.74 2.40
H -1.93 0.55 2.98

Bond lengths, start to saddle to product (Å; atoms in order): C4-N8 1.45, 1.93, 4.75; C9-C10 1.52, 2.44, 5.89